Computed activation energies (gas phase, no zero-point energy; closed-shell steps only; machine-learned potential, ±0.6 kcal/mol)

product, barrier (kcal/mol)

C=C1CC([SiH2]C)CCN1
C[SiH2]C1CCN=C(C)C1	65.0
C=CC(CC(C)=N)[SiH2]C	69.6
[CH-]=C1CC([SiH2]C)CC[NH2+]1	76.9
C=NC(=C)CC(C)[SiH2]C	110.3